Calculated start, saddle point and product (gas phase, electronic energies; ±0.6 kcal/mol)

C=[NH2+].FC(F)(F)OCS → C=[SH+].NCOC(F)(F)F (substitution at oxygen)

Reactant (Å):
C 0.72 -0.58 -1.71
S 2.17 -1.61 -1.57
O -0.10 -0.47 -0.51
C -0.67 -1.62 -0.06
F 0.09 -2.24 0.83
F -1.80 -1.27 0.58
F -0.98 -2.46 -1.02
H 0.97 0.45 -1.93
H 0.11 -0.99 -2.51
H 2.92 -0.73 -0.89
C -0.77 1.32 1.45
N -0.37 2.52 1.26
H -0.13 0.63 1.97
H -1.74 1.02 1.10
H 0.53 2.84 1.58
H -0.95 3.20 0.77

Transition state (Å), 20.4 kcal/mol above it:
C 0.92 -0.12 -1.33
S 1.94 -1.40 -1.70
O 0.10 -0.28 0.38
C -0.37 -1.55 0.66
F 0.65 -2.35 0.88
F -1.14 -1.53 1.73
F -1.08 -2.02 -0.36
H 1.33 0.83 -1.04
H -0.01 -0.12 -1.87
H 3.03 -0.93 -1.08
C -0.96 0.88 0.69
N -0.48 2.05 0.17
H -0.98 0.84 1.77
H -1.87 0.52 0.24
H -0.07 2.72 0.80
H -0.99 2.46 -0.60

Product (Å), at +15.6 kcal/mol:
C 1.48 -0.22 -1.51
S 2.78 -1.06 -1.02
O -0.38 -0.41 0.12
C -0.96 -1.57 0.50
F -0.25 -2.55 -0.05
F -0.96 -1.72 1.82
F -2.21 -1.66 0.08
H 1.27 0.79 -1.19
H 0.82 -0.72 -2.20
H 3.33 -0.12 -0.23
C -1.01 0.81 0.62
N -0.25 1.90 0.10
H -0.98 0.77 1.71
H -2.04 0.81 0.27
H 0.15 2.47 0.83
H -0.79 2.49 -0.52

Changing bonds at start, saddle and product (Å; atoms numbered as listed): C1-O3 1.46, 1.91, 2.48; O3-C11 2.74, 1.60, 1.47